Computed reactions, easiest found (gas phase, electronic energies; relative to separate molecules; ±0.9 kcal/mol)

{"reactant": "C1=CCC=C1.C=NCCC(C)=O", "reactions_kcal_mol": [{"product": "CC(=O)C/C=N/CC1C=CCC1", "barrier": 32, "reaction_energy": -23, "type": "addition"}, {"product": "CC(=O)CC/N=C/C1C=CCC1", "barrier": 40, "reaction_energy": -24, "type": "addition"}]}

{"reactant": "C/N=C\\Cc1ccccc1.C1=CCC=C1", "reactions_kcal_mol": [{"product": "C=NC(Cc1ccccc1)C1CC=CC1", "barrier": 33, "reaction_energy": -23, "type": "addition"}, {"product": "C/N=C\\CC1=CC=CCC1C1C=CC=C1", "barrier": 48, "reaction_energy": 9, "type": "addition"}]}